[4+2] cycloaddition, calculated reaction energy (gas phase, no zero-point energy; relative to separate molecules; machine-learned potential, ±0.9 kcal/mol)

(reaction energy; kcal/mol)
- C#CC(C)C=C.N#CN=C1C=C1 → C#C[C@@H](C)[C@@H]1C[C@@H]2C=C2N1C#N: -5.8
- C#CC(C)C=C.N#CN=C1C=C1 → C#C[C@@H](C)[C@H]1CC2(C=C2)N=C=N1: -0.4
- C=C1OO/C1=C\CC.NC1C=C1C=O → CC[C@@H]1C2=C(C[C@]3(C=O)[C@H]1[C@H]3N)OO2: -60.4
- C=C1OO/C1=C\CC.NC1C=C1C=O → CC[C@@H]1C2=C(CO[C@@H]1C1=C[C@H]1N)OO2: -7.8
- C=CC(C)=S.CC(N)=C=C=S → CC(=S)[C@@H]1C[C@@](C)(N)C#CS1: 11.8
- C=C1COCN1.CC=C=C=CS → C[C@@H]1C#C[C@@H](S)C[C@]12COCN2: -8.5
- C=C(S)C1=CC1.CNCC(N)=S → CNC[C@@]1(N)SCC(S)=C2C[C@H]21: -28.3
- N=C=C1ONS1.S=CCCOCl → ClOCCC1N[C-]=C2ON[S+]2S1: -18.8
- FC#CC#CN1NO1.NCC=S → NCC1SC(F)=C=C=C1N1NO1: -38.4
- ClC1C=CC=C1.N=C=C1NCO1 → N=C1[C@@H]2C=C[C@@H]([C@@H]2Cl)[C@@]12NCO2: -55.8
- C#CSC(F)=S.C=C(N)C(=C)Cl → NC1=C(Cl)CC=C(SC(F)=S)C1: -69.3
- C#CC(C)C=C.N#CN=C1C=C1 → C=CC(C)C1=CC2(C=C2)N=C=N1: -13.0